Computed reactions and their energies (electronic energies, gas phase; reactants and products apart; ±0.6 kcal/mol)

reactant: COC1NC1=O.FC1=NCN=N1
product: COC(N)C(=O)n1ncnc1F
reaction energy: -68 kcal/mol


reactant: C#C[C@@](C)(O)[C@H](C)S
product: C=C=C(C)O.CC=S
reaction energy: +23 kcal/mol

reactant: C#C[C@@](C)(O)[C@H](C)S
product: C=C=C(C)O.C=CS
reaction energy: +26 kcal/mol

reactant: C#C[C@@](C)(O)[C@H](C)S
product: C[C@@H]1SC=C[C@@]1(C)O
reaction energy: -33 kcal/mol

reactant: C#C[C@@](C)(O)[C@H](C)S
product: C=C1S[C@@H](C)[C@]1(C)O
reaction energy: -20 kcal/mol

reactant: C#C[C@@](C)(O)[C@H](C)S
product: CC(=C=CO)C(C)S
reaction energy: 0 kcal/mol

reactant: C#C[C@@](C)(O)[C@H](C)S
product: C#CC(=C)C(C)S.O
reaction energy: +14 kcal/mol

reactant: C#C[C@@](C)(O)[C@H](C)S
product: C#CC(C)(O)C=C.S
reaction energy: +27 kcal/mol

reactant: C#C[C@@](C)(O)[C@H](C)S
product: C#C.CC(=O)C(C)S
reaction energy: +14 kcal/mol


reactant: C=C1CSCP1OC
product: C=O.CC1=PCSC1
reaction energy: +25 kcal/mol

reactant: C=C1CSCP1OC
product: C=C(C)P(C=S)OC
reaction energy: +18 kcal/mol

reactant: C=C1CSCP1OC
product: C=C1CSCP1.C=O
reaction energy: +31 kcal/mol